Loss of propene: 12 computed examples (gas phase, no zero-point energy; products apart; closed-shell steps only; machine-learned potential, ±2 kJ/mol)

barrier, reaction energy in kJ/mol
- C[C@H]([SiH3])CO[C@@H](P)Br → C=CC.[SiH3]OC(P)Br: 165, -23
- C=CCC(O)N(C)O → C=CC.CN(O)C=O: 181, 9
- C=CCOCN(O)S → C=CC.O=CN(O)S: 191, -24
- C=CCCCC(=O)Cl → C=CC.C=CC(=O)Cl: 203, 100
- C=CCO[SiH2]CF → C=CC.O=[SiH]CF: 206, 92
- C#CP(C=C=S)CCC → C=C=PC=C=S.C=CC: 208, 101
- C=CCO[SiH2]C1CC1 → C=CC.O=[SiH]C1CC1: 215, 77
- CCCO[SiH2]Cl → C=CC.O[SiH2]Cl: 275, 59
- CCCO[SiH2]S → C=CC.O[SiH2]S: 284, 56
- CCC(F)OC(C)C → C=CC.CCC(O)F: 291, 78
- CCCO[SiH2]c1ccc(Cl)cc1 → C=CC.O[SiH2]c1ccc(Cl)cc1: 292, 57
- CO[SiH2]C(C)C → C=CC.CO[SiH3]: 302, 131